Calculated reactions (gas phase, no zero-point energy; relative to separate molecules; machine-learned potential)

{
 "reactant": "CC(=O)NCO.O=[O+][O-]",
 "reactions_kcal_mol": [
  {
   "product": "CC(=O)N(CO)OOO",
   "barrier": 28.3,
   "error": 2.1,
   "type": "addition"
  }
 ]
}

---

{
 "reactant": "C=CNC(C)=O.O=[O+][O-]",
 "reactions_kcal_mol": [
  {
   "product": "CC(=O)NC1COOO1",
   "barrier": 1.4,
   "error": 0.6,
   "type": "[3+2] cycloaddition"
  },
  {
   "product": "C=CNC1(C)OOOO1",
   "barrier": 29.2,
   "error": 0.7,
   "type": "[3+2] cycloaddition"
  }
 ]
}

---

{
 "reactant": "CC(N)=O.O=COO",
 "reactions_kcal_mol": [
  {
   "product": "CC(=N)OC(O)OO",
   "barrier": 19.4,
   "error": 0.6,
   "type": "addition"
  },
  {
   "product": "CC(=O)[NH2+][O-].O=CO",
   "barrier": 27.2,
   "error": 0.6
  },
  {
   "product": "C=C(N)OC(O)OO",
   "barrier": 40.1,
   "error": 0.6,
   "type": "addition"
  }
 ]
}

---

{
 "reactant": "CCC(N)=O.O=COO",
 "reactions_kcal_mol": [
  {
   "product": "CCC(=N)OC(O)OO",
   "barrier": 19.4,
   "error": 0.6,
   "type": "addition"
  },
  {
   "product": "CCC(=O)NC(O)OO",
   "barrier": 46.0,
   "error": 0.7,
   "type": "addition"
  },
  {
   "product": "CCC(=O)NC=O.OO",
   "barrier": 53.6,
   "error": 0.7
  }
 ]
}